Lowest calculated barriers found (gas phase, electronic energies; machine-learned potential, ±3 kJ/mol)

**CC#C/N=C(/CC)N(C)C=O**
→ CC/C(N=C=C(C)C=O)=N\C: barrier 155 kJ/mol   reaction energy -5 kJ/mol